Computed barriers for different R in [R][CH-]C#N (ring closure (ring of 3)) (gas phase, electronic energies; closed-shell steps only; lowest routes found)

R = 4-(trifluoromethyl)phenyl: N#C[CH-]c1ccc(C(F)(F)F)cc1 → FC(F)(F)c1ccc(C2[C-]=N2)cc1

R,barrier / kcal/mol,reaction energy / kcal/mol
H,63.8 ± 0.3,45.1 ± 0.4
methylsulfinyl,71.5 ± 0.4,48.0 ± 0.4
4-methoxyphenyl,65.6 ± 0.8,46.4 ± 0.8
4-chlorophenyl,65.5 ± 0.7,48.0 ± 0.7
propynyl,65.6 ± 0.4,46.7 ± 0.5
4-aminophenyl,65.5 ± 0.7,46.2 ± 0.7
fluoro,50.5 ± 0.3,25.0 ± 0.3
methyl,60.5 ± 0.3,38.9 ± 0.4
bromo,57.1 ± 0.3,34.7 ± 0.3
silyl,67.3 ± 0.3,53.2 ± 0.3
4-pyridyl,65.6 ± 0.6,49.6 ± 0.7
methylthio,61.3 ± 0.4,44.2 ± 0.3
ethynyl,66.1 ± 0.3,48.0 ± 0.4
trimethylsilyl,67.7 ± 0.5,53.2 ± 0.5
4-(trifluoromethyl)phenyl,65.0 ± 0.9,49.5 ± 0.9
fluoromethyl,69.0 ± 0.3,47.8 ± 0.4
2-furyl,66.1 ± 0.6,46.8 ± 0.6
2-thienyl,64.9 ± 0.6,46.8 ± 0.6
4-cyanophenyl,64.5 ± 0.8,50.4 ± 0.8
chloro,56.6 ± 0.3,33.4 ± 0.3
mercapto,62.2 ± 0.3,43.2 ± 0.3